Calculated reactions, lowest barriers found (gas phase, electronic energies; products apart; machine-learned potential, ±3 kJ/mol)

**C[Si](C)(C)CS(=O)(=O)O**

| product | barrier (kJ/mol) | reaction energy (kJ/mol) |
|---|---|---|
| C=S(=O)(O)O[Si](C)(C)C | 159 | +95 |
| C[Si](C)(C)C.O=S(=O)=O | 258 | +118 |
| C[Si](C)(C)C=S(=O)=O.O | 269 | +155 |
| C[Si](C)(C)C=S(=O)(O)O | 274 | +178 |

**O=S(=O)(O)C[SiH3]**

| product | barrier (kJ/mol) | reaction energy (kJ/mol) |
|---|---|---|
| C=S(=O)(O)O[SiH3] | 143 | +110 |
| O=S(O)(O)=C[SiH3] | 269 | +171 |
| C[SiH3].O=S(=O)=O | 279 | +103 |